Calculated reaction energies (gas phase, electronic energies; products apart; machine-learned potential, ±0.4 kcal/mol)

reactant: CCC([OH:1])=[C:2]=C=C(C)C
product: CCC(=[O:1])[CH:2]=C=C(C)C
bonds: broken O1–H3; formed C2–H3
reaction energy: -20.1 kcal/mol

reactant: CC(C)=[C:3]=[C:2]=C(O)[CH2:1]C
product: CC(C)=[CH:3][C:2]1=C(O)[CH:1]1C
bonds: broken C1–H4; formed C1–C2, C3–H4
reaction energy: 11.7 kcal/mol

reactant: CC(C)=C=C=[C:2]([CH2:1]C)[OH:3]
product: CC(C)=C=C=[C:2]=[O:3].C[CH3:1]
bonds: broken C1–C2, O3–H4; formed C1–H4
reaction energy: 16.7 kcal/mol